Calculated start, saddle point and product (electronic energies, gas phase; ±0.6 kcal/mol)

CCCC(N)(F)C[SiH2]C → CCCC(=N)C[SiH2]C.F (loss of hydrogen fluoride)

Start (Å)
C -0.31 -0.31 3.28
C -0.35 -0.42 1.76
C 1.05 -0.55 1.18
C 1.12 -0.68 -0.33
N 2.47 -0.86 -0.72
F 0.37 -1.86 -0.66
C 0.49 0.48 -1.10
Si -1.24 0.18 -1.79
C -1.87 1.80 -2.47
H 0.17 -1.19 3.72
H 0.26 0.56 3.59
H -1.31 -0.23 3.70
H -0.95 -1.29 1.46
H -0.85 0.46 1.35
H 1.65 0.32 1.46
H 1.54 -1.43 1.61
H 2.87 -1.67 -0.27
H 2.55 -0.98 -1.73
H 0.47 1.37 -0.46
H 1.12 0.74 -1.94
H -1.17 -0.81 -2.88
H -2.16 -0.32 -0.76
H -1.97 2.54 -1.67
H -1.19 2.21 -3.22
H -2.85 1.67 -2.93

Saddle point (Å), 32.9 kcal/mol above the start
C -0.19 -0.29 3.31
C -0.23 -0.20 1.79
C 1.17 -0.34 1.21
C 1.29 -0.20 -0.26
N 2.05 -1.06 -0.90
F 0.06 -2.25 -0.39
C 0.59 0.85 -0.98
Si -1.01 0.04 -1.70
C -1.84 1.46 -2.60
H 0.23 -1.24 3.64
H 0.41 0.51 3.74
H -1.20 -0.21 3.73
H -0.83 -1.01 1.37
H -0.68 0.74 1.49
H 1.82 0.45 1.62
H 1.60 -1.30 1.50
H 1.69 -2.00 -0.60
H 2.07 -0.96 -1.91
H 0.32 1.70 -0.36
H 1.14 1.18 -1.87
H -0.58 -0.97 -2.68
H -1.91 -0.45 -0.65
H -2.12 2.25 -1.90
H -1.20 1.89 -3.36
H -2.75 1.11 -3.09

Product (Å), -0.6 kcal/mol from the start
C -0.44 -0.39 3.26
C -0.41 -0.36 1.74
C 1.02 -0.40 1.21
C 1.09 -0.38 -0.29
N 1.56 -1.41 -0.90
F 2.32 -3.49 0.46
C 0.57 0.83 -1.01
Si -1.06 0.51 -1.90
C -1.68 2.08 -2.69
H 0.04 -1.30 3.63
H 0.10 0.46 3.68
H -1.46 -0.37 3.64
H -0.96 -1.21 1.34
H -0.93 0.54 1.38
H 1.56 0.47 1.58
H 1.52 -1.29 1.57
H 2.06 -2.75 -0.09
H 1.55 -1.30 -1.91
H 0.45 1.67 -0.32
H 1.29 1.14 -1.77
H -0.81 -0.52 -2.93
H -2.05 -0.02 -0.95
H -1.88 2.84 -1.93
H -0.95 2.49 -3.38
H -2.60 1.90 -3.24

Changing bonds at start, saddle and product (Å; atoms numbered as listed): C4–F6 1.44, 2.39, 3.43; N5–H17 1.01, 1.05, 1.65; F6–H17 2.54, 1.67, 0.96


CCC(=O)C(O)(F)S → CC[C@@]1(O)S[C@@]1(O)F

Start (Å)
C 0.01 2.20 -0.76
C -0.29 1.09 0.22
C 0.40 -0.20 -0.13
O 1.20 -0.32 -1.03
C -0.04 -1.43 0.68
O -1.23 -1.83 0.12
F -0.27 -1.04 1.99
S 1.21 -2.73 0.78
H -0.32 1.93 -1.76
H 1.08 2.41 -0.81
H -0.50 3.12 -0.46
H -1.36 0.88 0.30
H 0.03 1.35 1.24
H -1.40 -2.74 0.37
H 1.58 -2.56 -0.50

Saddle point (Å), 28.1 kcal/mol above the start
C 0.36 2.12 -0.67
C -0.16 1.07 0.30
C 0.11 -0.32 -0.08
O 0.71 -0.56 -1.18
C -0.30 -1.50 0.76
O -1.35 -2.14 0.11
F -0.78 -0.99 1.95
S 1.20 -2.42 0.92
H -0.09 2.00 -1.65
H 1.44 2.04 -0.77
H 0.12 3.11 -0.30
H -1.25 1.13 0.45
H 0.25 1.18 1.31
H -1.16 -3.08 0.19
H 0.99 -1.52 -1.10

Product (Å), 7.3 kcal/mol from the start
C 0.99 1.93 -0.27
C -0.14 1.09 0.31
C -0.09 -0.33 -0.18
O -0.25 -0.42 -1.53
C -0.54 -1.45 0.66
O -1.21 -2.45 -0.01
F -1.14 -1.18 1.84
S 1.25 -1.41 0.64
H 0.95 1.93 -1.36
H 1.96 1.52 0.04
H 0.92 2.95 0.08
H -1.11 1.50 0.01
H -0.10 1.08 1.40
H -0.93 -3.29 0.35
H -0.47 -1.33 -1.74

Changing bonds at start, saddle and product (Å; atoms numbered as listed): S8–H15 1.34, 2.22, 2.94; C3–S8 2.81, 2.57, 1.91; O4–H15 2.34, 1.01, 0.96